Lowest calculated barriers found (gas phase, electronic energies; products apart; closed-shell steps only)

Start: C[Si](C)(C)/C=C/N
* C[Si](C)(C)CC=N, activation energy 65.4 ± 0.5 kcal/mol, ΔE = -0.4 ± 0.5 kcal/mol
* C#C[Si](C)(C)C.N, activation energy 72.3 ± 0.5 kcal/mol, ΔE = 25.8 ± 0.5 kcal/mol
* C=CN.C=[Si](C)C, activation energy 82.2 ± 0.5 kcal/mol, ΔE = 56.2 ± 0.5 kcal/mol
* C.C[Si](C)=CC=N, activation energy 88.5 ± 0.5 kcal/mol, ΔE = 44.9 ± 0.5 kcal/mol
* CC(N)C=[Si](C)C, activation energy 92.6 ± 0.5 kcal/mol, ΔE = 35.9 ± 0.5 kcal/mol
Start: N/C=C/C1CCC1
* N=CCC1CCC1, activation energy 66.8 ± 0.5 kcal/mol, ΔE = -1.4 ± 0.5 kcal/mol
* C=C.C=C/C=C/N, activation energy 69.5 ± 2.1 kcal/mol, ΔE = 17.7 ± 0.5 kcal/mol
* [NH3+]/C=[C-]/C1CCC1, activation energy 73.0 ± 0.5 kcal/mol, ΔE = 68.4 ± 0.5 kcal/mol
* C=C(/C=C/N)CC, activation energy 79.4 ± 2.1 kcal/mol, ΔE = -9.6 ± 0.5 kcal/mol
* CCC/C=C/C=N, activation energy 79.5 ± 2.1 kcal/mol, ΔE = -9.5 ± 0.5 kcal/mol
Start: N/C=C\c1ccncc1
* N=C/C=C1/C=CN=CC1, activation energy 43.5 ± 0.6 kcal/mol, ΔE = 27.6 ± 0.6 kcal/mol
* N=CCc1ccncc1, activation energy 67.3 ± 0.6 kcal/mol, ΔE = 2.7 ± 0.6 kcal/mol
* N=C/C=C1\C=CN=CC1, activation energy 104.1 ± 0.7 kcal/mol, ΔE = 30.1 ± 0.6 kcal/mol
Start: CC/C=C\N
* CCC[C]N, activation energy 63.8 ± 0.4 kcal/mol, ΔE = 33.1 ± 0.4 kcal/mol
* C/C=C\C=N.[H][H], activation energy 66.1 ± 0.3 kcal/mol, ΔE = 31.3 ± 0.4 kcal/mol
* C.C=CC=N, activation energy 69.5 ± 0.3 kcal/mol, ΔE = 16.5 ± 0.4 kcal/mol
* CCCC=N, activation energy 69.9 ± 0.3 kcal/mol, ΔE = -1.7 ± 0.4 kcal/mol
Start: N/C=C/Oc1ccccc1
* N=CCOc1ccccc1, activation energy 65.9 ± 0.7 kcal/mol, ΔE = -2.6 ± 0.7 kcal/mol
* C#CN.O=C1C=CC=CC1, activation energy 75.7 ± 0.7 kcal/mol, ΔE = 48.2 ± 0.7 kcal/mol
* c1ccc(OC2CN2)cc1, activation energy 77.2 ± 2.1 kcal/mol, ΔE = 10.7 ± 0.7 kcal/mol
Start: N/C=C/CC(=O)O
* NC1CCC(=O)O1, activation energy 42.1 ± 0.5 kcal/mol, ΔE = -11.1 ± 0.5 kcal/mol
* C=CCN.O=C=O, activation energy 50.1 ± 0.5 kcal/mol, ΔE = 1.1 ± 0.5 kcal/mol
* N=CC1CC1(O)O, activation energy 61.3 ± 0.5 kcal/mol, ΔE = 31.4 ± 0.5 kcal/mol
* [NH2+]=C/C=C\C([O-])O, activation energy 64.5 ± 0.5 kcal/mol, ΔE = 62.9 ± 0.5 kcal/mol
* N=CCCC(=O)O, activation energy 65.1 ± 0.5 kcal/mol, ΔE = -3.1 ± 0.5 kcal/mol
* N/C=C/C=C(O)O, activation energy 73.2 ± 0.5 kcal/mol, ΔE = 22.1 ± 0.5 kcal/mol
* N[C@H]1O[C@@]2(O)C[C@@H]12, activation energy 73.3 ± 0.5 kcal/mol, ΔE = 47.6 ± 0.5 kcal/mol
* C/C=C/N.O=C=O, activation energy 74.4 ± 0.5 kcal/mol, ΔE = -5.0 ± 0.5 kcal/mol